[R]C=CC(=O)OC with cyanomethanide (addition): computed barriers against R (gas phase, no zero-point energy; relative to the pair in contact; lowest routes found; ±0.8 kcal/mol)

R = propynyl: CC#C/C=C/C(=O)OC.[CH2-]C#N → C[C-]=C=CC(CC#N)C(=O)OC

R,barrier / kcal/mol,reaction energy / kcal/mol
propynyl,2,-11
isopropenyl,5,-7
methylthio,8,-3
chloro,9,-6
trifluoromethoxy,9,-9
isopropyl,18,6